[3,3] sigmatropic shift, calculated reaction energy (electronic energies, gas phase; closed-shell steps only; ±3 kJ/mol)

(reaction energy; kJ/mol)
N=CN1OC1/C(F)=C(\N)F → NC1(F)NC=NOC=C1F: -98
C=COC(C)(C)C(=S)Cl → CC(C)=C(Cl)SCC=O: -51
O/C=N/COC1=C(Cl)C1 → C=N[C@H](O)[C@]1(Cl)CC1=O: -75
C=NCN(C)C(=C)C(C)(O)Cl → C=NCC/C(=N/C)C(C)(O)Cl: -33
C=CO[C@H](N=N)[C@@H](C)ONC → CNOC(C)/C=N/NCC=O: -62
C=CCC(C#N)C=O → C=CCO/C=C/C#N: 48
C=N[C@]1(F)OC(=C)[C@]1(C)CC → CCC1(C)C(=O)CCN=C1F: -148
C/C=N/CC(C)(C=O)CC → C=NC(C)O/C=C(/C)CC: 69
CC1=CC=CC(C=O)S1 → CC(=S)C1C=CC=CO1: 68
C=N[C@]1(F)OC(=C)[C@]1(C)CC → CC/C(C)=C1\CCN=C(F)O1: -96
C#CC[C@]1(/N=N\OC)N[C@H]1C → C=C=CN(/N=C1/NC1C)OC: 111
C=C1[C@H]2N1CO[C@@]2(O)C#N → OC1=C=NCC2=CN2CO1: 305